Computed reactions, easiest found (electronic energies, gas phase; products apart; ±2 kJ/mol)

reaction, barrier, reaction energy (kJ/mol)
CCC1(CBr)NCN1>>C=N.CCC(=N)CBr,221,30
CCC1(CBr)NCN1>>CBr.CCC1=NCN1,300,58